Computed reactant, transition state and product (electronic energies, gas phase; ±0.06 eV)

[N-]=[N+]=N/C=C/C(F)(F)F → FC(F)(F)C1C=N1.N#N (loss of nitrogen)

Start (Å)
C 0.465 0.691 -0.003
C -0.351 -0.245 0.477
N -0.834 -0.149 1.791
N -1.576 -1.080 2.143
N -2.261 -1.860 2.593
C 1.007 0.619 -1.384
F 2.345 0.524 -1.378
F 0.539 -0.430 -2.069
F 0.705 1.719 -2.086
H 0.777 1.537 0.590
H -0.659 -1.093 -0.121

Saddle point (Å), 1.44 eV above the start
C 0.294 0.773 -0.120
C -0.361 -0.307 0.404
N -0.398 -0.298 1.734
N -1.769 -1.230 2.229
N -2.264 -1.885 2.968
C 1.025 0.687 -1.409
F 2.347 0.522 -1.246
F 0.596 -0.331 -2.167
F 0.866 1.811 -2.119
H 0.448 1.662 0.472
H -0.630 -1.172 -0.196

Product (Å), -1.18 eV from the start
C 0.518 0.882 0.065
C -0.506 -0.120 0.240
N 0.504 -0.370 0.942
N -2.777 -2.172 1.790
N -3.101 -2.809 2.623
C 1.415 0.868 -1.134
F 2.665 1.218 -0.816
F 1.461 -0.333 -1.708
F 0.986 1.744 -2.053
H 0.475 1.840 0.567
H -1.484 -0.516 0.032

Bond lengths, start to saddle to product (Å; atoms in order): N3-N4 1.24, 1.73, 3.84; C1-N3 2.37, 2.25, 1.53


C=NO[C@@H]1O[C@H]1N(C)C=O → C=NC(OC=O)N(C)C=O

Start (Å)
C -2.832 2.396 -1.012
N -1.890 1.683 -0.545
O -1.969 0.383 -1.073
C -1.060 -0.453 -0.457
O -1.140 -0.606 0.949
C 0.047 -0.039 0.399
N 1.247 -0.789 0.547
C 2.499 -0.090 0.323
C 1.242 -2.141 0.726
O 2.242 -2.830 0.749
H -2.856 3.424 -0.687
H -3.574 2.003 -1.698
H -1.006 -1.375 -1.024
H 0.185 1.015 0.600
H 2.520 0.823 0.914
H 2.629 0.165 -0.730
H 3.305 -0.747 0.630
H 0.235 -2.543 0.874

Saddle point (Å), 1.65 eV above the start
C -1.827 2.981 -1.501
N -0.881 2.323 -1.022
O -2.049 0.309 -0.943
C -1.361 -0.633 -0.512
O -1.439 -1.006 0.938
C -0.294 -0.322 0.671
N 0.930 -0.968 0.766
C 2.118 -0.193 0.441
C 1.033 -2.322 1.009
O 2.086 -2.918 1.000
H -1.681 4.031 -1.759
H -2.804 2.528 -1.671
H -1.048 -1.485 -1.111
H -0.269 0.747 0.861
H 2.093 0.751 0.981
H 2.163 0.010 -0.628
H 2.985 -0.772 0.737
H 0.068 -2.785 1.227

Product (Å), -2.30 eV from the start
C -0.853 2.273 -0.807
N -0.072 1.703 0.015
O -2.537 -1.297 -1.636
C -1.569 -0.878 -1.080
O -1.669 -0.123 0.037
C -0.474 0.453 0.606
N 0.639 -0.444 0.631
C 1.724 -0.373 -0.335
C 0.750 -1.315 1.679
O 1.656 -2.102 1.819
H -0.548 3.231 -1.211
H -1.810 1.860 -1.117
H -0.543 -1.072 -1.407
H -0.786 0.662 1.628
H 2.530 0.262 0.029
H 1.362 0.039 -1.271
H 2.106 -1.378 -0.492
H -0.085 -1.228 2.391

Bond lengths, start to saddle to product (Å; atoms in order): N2-O3 1.41, 2.33, 4.22; C4-C6 1.46, 1.62, 2.41; N2-C6 2.76, 3.19, 1.44